Lowest calculated barriers found (gas phase, no zero-point energy; products apart)

Reactant: CC[C@@]1(O)[C@@H]2[C@H](C)S[C@@H]21
Product: C/C=C/C(O)(C=S)CC
Barrier: 37 ± 2 kcal/mol
Reaction energy: -8 ± 1 kcal/mol

Reactant: CC[C@@]1(O)[C@@H]2[C@H](C)S[C@@H]21
Product: CCC(=O)[C@@H]1C[C@H](C)S1
Barrier: 62 ± 2 kcal/mol
Reaction energy: -23 ± 1 kcal/mol

Reactant: CC[C@@]1(O)[C@@H]2[C@H](C)S[C@@H]21
Product: CC=S.CCC1(O)C=C1
Barrier: 77 ± 2 kcal/mol
Reaction energy: +47 ± 1 kcal/mol